Computed reactant, transition state and product (gas phase, no zero-point energy; ±0.7 kcal/mol)

CN1CC/C1=C(\O)Cl → CN1CCC1=C=O.Cl (loss of hydrogen chloride)

Reactant (Å):
C 0.35 1.95 0.27
N 0.22 0.57 0.71
C 1.43 -0.27 0.81
C 0.60 -1.47 0.28
C -0.44 -0.42 -0.04
C -1.53 -0.45 -0.81
O -1.88 -1.56 -1.51
Cl -2.56 0.93 -1.02
H -0.61 2.44 0.28
H 0.77 2.02 -0.74
H 1.01 2.46 0.96
H 1.84 -0.34 1.81
H 2.21 0.03 0.10
H 1.01 -2.01 -0.57
H 0.29 -2.17 1.05
H -2.79 -1.79 -1.28

Transition state (Å), 50.9 kcal/mol above it:
C 0.35 1.81 -0.01
N 0.31 0.50 0.60
C 1.55 -0.28 0.83
C 0.77 -1.57 0.46
C -0.28 -0.59 -0.06
C -1.33 -0.72 -0.82
O -2.12 -1.13 -1.69
Cl -3.25 0.75 -0.24
H -0.67 2.15 -0.18
H 0.90 1.81 -0.95
H 0.83 2.50 0.69
H 1.94 -0.20 1.83
H 2.32 -0.05 0.09
H 1.22 -2.22 -0.29
H 0.42 -2.14 1.31
H -3.02 -0.69 -1.27

Product (Å), at 16.6 kcal/mol:
C 0.43 1.67 -0.06
N 0.37 0.41 0.64
C 1.64 -0.35 0.82
C 0.88 -1.66 0.48
C -0.19 -0.72 -0.05
C -1.10 -0.79 -0.98
O -1.97 -0.85 -1.77
Cl -4.16 1.00 -0.16
H -0.58 2.05 -0.21
H 0.93 1.58 -1.04
H 0.98 2.39 0.55
H 2.08 -0.26 1.81
H 2.37 -0.11 0.05
H 1.35 -2.33 -0.23
H 0.55 -2.21 1.36
H -3.64 0.10 -0.91

Bond lengths, start to saddle to product (Å; atoms in order): C6-Cl8 1.74, 2.49, 3.64; O7-H16 0.96, 1.09, 2.11; Cl8-H16 2.74, 1.79, 1.28


CCON(SC)C(=N)OF → CC=O.CS/N=C(\N)OF (loss of acetaldehyde)

Reactant (Å):
C 2.52 -0.11 -1.23
C 1.29 -0.60 -0.52
O 0.48 0.56 -0.26
N -0.73 0.22 0.38
S -1.90 -0.54 -0.60
C -2.53 0.96 -1.37
C -0.55 -0.30 1.67
N -1.18 -1.27 2.16
O 0.39 0.53 2.27
F 0.69 -0.06 3.54
H 3.18 -0.96 -1.45
H 3.07 0.59 -0.61
H 2.26 0.38 -2.16
H 1.54 -1.08 0.43
H 0.71 -1.30 -1.13
H -3.30 0.63 -2.07
H -1.75 1.47 -1.91
H -2.98 1.60 -0.62
H -0.98 -1.37 3.15

Transition state (Å), 30.2 kcal/mol above it:
C 1.86 -0.77 -1.38
C 1.55 -0.38 0.05
O 1.05 0.81 0.28
N -1.20 0.66 0.68
S -1.76 -0.02 -0.70
C -1.94 1.50 -1.63
C -0.83 -0.21 1.62
N -0.55 -1.45 1.41
O -0.69 0.49 2.82
F -0.04 -0.40 3.74
H 2.06 -1.84 -1.46
H 2.74 -0.23 -1.73
H 1.02 -0.51 -2.03
H 2.35 -0.65 0.77
H 0.69 -1.14 0.47
H -2.35 1.23 -2.60
H -0.95 1.96 -1.75
H -2.61 2.18 -1.11
H -0.18 -1.91 2.24

Product (Å), at -39.6 kcal/mol:
C 1.82 -0.16 -2.39
C 1.89 0.58 -1.09
O 1.67 1.76 -0.96
N -1.22 0.28 1.32
S -1.34 -0.26 -0.27
C -1.59 1.33 -1.05
C -1.00 -0.62 2.20
N -0.75 -1.95 2.05
O -1.20 -0.18 3.48
F -0.03 -0.65 4.26
H 1.22 -1.06 -2.27
H 2.82 -0.47 -2.68
H 1.40 0.48 -3.16
H 2.19 -0.02 -0.21
H -0.29 -2.21 1.20
H -1.71 1.14 -2.11
H -0.73 1.97 -0.88
H -2.50 1.79 -0.66
H -0.42 -2.42 2.88

Changing bonds at start, saddle and product (Å; atoms numbered as listed): C2-H15 1.09, 1.22, 4.22; O3-N4 1.41, 2.29, 3.97; N8-H15 3.79, 1.59, 1.01


C#CC(=O)[C@@H]1N[C@H]1C=C → C#C/C([O-])=C/[NH+]=C/C=C (ring opening)

Reactant (Å):
C -0.49 -2.99 -2.31
C 0.03 -2.42 -1.38
C 0.65 -1.69 -0.29
O 1.25 -2.25 0.60
C 0.48 -0.21 -0.32
N 1.35 0.56 0.57
C -0.04 0.41 0.95
C -0.91 1.60 0.89
C -0.46 2.83 0.62
H -0.94 -3.51 -3.11
H 0.23 0.25 -1.26
H 1.91 -0.11 1.09
H -0.25 -0.31 1.74
H -1.96 1.43 1.07
H 0.59 2.99 0.44
H -1.13 3.67 0.57

Transition state (Å), 30.9 kcal/mol above it:
C 0.10 -3.34 -2.55
C 0.46 -2.62 -1.65
C 0.86 -1.78 -0.53
O 1.54 -2.21 0.39
C 0.43 -0.40 -0.55
N 0.81 0.42 0.48
C -0.46 0.59 1.06
C -1.01 1.88 1.27
C -0.37 3.03 0.94
H -0.21 -3.98 -3.34
H -0.14 0.03 -1.36
H 1.55 0.04 1.07
H -1.02 -0.30 1.31
H -1.98 1.92 1.75
H 0.57 3.00 0.41
H -0.79 3.99 1.19

Product (Å), at 0.4 kcal/mol:
C 0.91 -3.22 -2.98
C 0.92 -2.36 -2.14
C 0.92 -1.30 -1.14
O 1.98 -0.85 -0.68
C -0.35 -0.81 -0.73
N -0.27 0.18 0.18
C -1.21 0.88 0.80
C -0.90 1.93 1.73
C 0.32 2.39 2.06
H 0.93 -3.98 -3.72
H -1.30 -1.16 -1.09
H 0.71 0.38 0.39
H -2.23 0.63 0.57
H -1.77 2.37 2.20
H 1.23 2.00 1.63
H 0.43 3.18 2.79

Bond lengths, start to saddle to product (Å; atoms in order): C5-C7 1.51, 2.09, 2.43